Easiest reactions found, calculated (gas phase, no zero-point energy; reactants and products apart; closed-shell steps only)

Reactions of COCCC(O)c1ccccc1

| product | barrier (eV) | reaction energy (eV) | kind |
|---|---|---|---|
| COCCC=O.c1ccccc1 | 3.83 ± 0.02 | +0.71 ± 0.02 |  |
| CCOC.O=Cc1ccccc1 | 3.91 ± 0.02 | +0.51 ± 0.02 |  |
| C.O=CCC(O)c1ccccc1 | 3.94 ± 0.09 | -0.01 ± 0.02 | loss of methane |

Reactions of CC(C)C(C)O

| product | barrier (eV) | reaction energy (eV) | kind |
|---|---|---|---|
| C=CC(C)C.O | 2.98 ± 0.01 | +0.64 ± 0.01 | loss of water |
| CC=C(C)C.O | 3.12 ± 0.01 | +0.50 ± 0.01 | loss of water |
| CC(=O)C(C)C.[H][H] | 3.78 ± 0.01 | +0.88 ± 0.01 | loss of hydrogen |
| C.CC(C)C=O | 3.85 ± 0.01 | +0.46 ± 0.01 | loss of methane |
| CC=O.CCC | 3.86 ± 0.01 | +0.61 ± 0.01 | loss of acetaldehyde |
| C.CCC(C)=O | 4.22 ± 0.01 | +0.20 ± 0.01 | loss of methane |
| C=CO.CCC | 4.85 ± 0.01 | +1.01 ± 0.01 |  |
| C/C=C/C.CO | 4.87 ± 0.01 | +1.21 ± 0.01 | loss of methanol |

Reactions of CN(S)CCCl.N=N[SiH2]C=O

| product | barrier (eV) | reaction energy (eV) | kind |
|---|---|---|---|
| CN(CCCl)SC(O)[SiH2]N=N | 1.15 ± 0.03 | -0.98 ± 0.03 | addition |
| C=O.CN(CCCl)S[SiH2]N=N | 1.98 ± 0.04 | -0.73 ± 0.03 |  |

Reactions of CN(C#N)C1(C)NN1C

| product | barrier (eV) | reaction energy (eV) | kind |
|---|---|---|---|
| CN=C=NN/C(C)=N/C | 2.73 ± 0.03 | -0.29 ± 0.03 |  |
| CC1=NN1C.CNC#N | 2.86 ± 0.03 | +1.26 ± 0.03 |  |
| C=C1NN1C.CN=C=N | 2.91 ± 0.03 | +1.55 ± 0.03 |  |
| CN1[C]NCC12NN2C | 3.50 ± 0.03 | +0.72 ± 0.03 |  |

Reactions of OCCCc1ccccc1

| product | barrier (eV) | reaction energy (eV) | kind |
|---|---|---|---|
| C1=CCC2(C=C1)CCCO2 | 3.00 ± 0.02 | +1.02 ± 0.02 |  |
| C=CCc1ccccc1.O | 3.13 ± 0.02 | +0.52 ± 0.02 | loss of water |
| C1=C[C@H]2CCCO[C@@H]2C=C1 | 3.53 ± 0.02 | +0.96 ± 0.02 |  |
| OC1CCC12C=CCC=C2 | 3.69 ± 0.03 | +1.50 ± 0.02 |  |
| C=O.CCc1ccccc1 | 4.05 ± 0.02 | +0.80 ± 0.02 | loss of formaldehyde |
| O[C@H]1CCC2=CC=CC[C@@H]21 | 4.19 ± 0.09 | +0.68 ± 0.02 |  |
| OCCC=C1C=CCC=C1 | 4.22 ± 0.02 | +1.12 ± 0.02 | [1,5] hydrogen shift |
| O[C@H]1CCC2=CC=CC[C@H]21 | 4.23 ± 0.09 | +0.68 ± 0.02 |  |
| O=CCCc1ccccc1.[H][H] | 4.35 ± 0.02 | +1.04 ± 0.02 | loss of hydrogen |

Reactions of C=C=CSC.O=CO

| product | barrier (eV) | reaction energy (eV) | kind |
|---|---|---|---|
| C=CC(OC=O)SC | 1.22 ± 0.03 | -1.03 ± 0.02 | addition |
| CS/C=C(\C)OC=O | 1.50 ± 0.02 | -1.16 ± 0.02 | addition |
| C=C(CSC)OC=O | 1.51 ± 0.02 | -1.02 ± 0.02 | addition |
| CSC#CCC(O)O | 1.70 ± 0.03 | -0.08 ± 0.02 | addition |
| C#CC(SC)C(O)O | 1.80 ± 0.03 | +0.10 ± 0.02 | addition |
| CS/C=C(/C)OC=O | 1.99 ± 0.02 | -1.18 ± 0.02 | addition |
| CS/C=C/COC=O | 2.66 ± 0.02 | -1.09 ± 0.02 | addition |

Reactions of COCC(C)O

| product | barrier (eV) | reaction energy (eV) | kind |
|---|---|---|---|
| C=CCOC.O | 3.15 ± 0.01 | +0.79 ± 0.01 | loss of water |
| C/C=C\OC.O | 3.28 ± 0.01 | +0.58 ± 0.01 | loss of water |
| C/C=C/OC.O | 3.29 ± 0.01 | +0.52 ± 0.01 | loss of water |
| C=C(C)O.CO | 3.42 ± 0.01 | +0.55 ± 0.01 | loss of methanol |
| CCC=O.CO | 3.46 ± 0.01 | +0.36 ± 0.01 | loss of methanol |
| COC(C)CO | 3.77 ± 0.01 | +0.04 ± 0.01 |  |
| COCC(C)=O.[H][H] | 3.94 ± 0.01 | +1.05 ± 0.01 | loss of hydrogen |
| C.CC(O)C=O | 3.95 ± 0.09 | -0.02 ± 0.01 | loss of methane |
| C.COCC=O | 3.96 ± 0.01 | +0.69 ± 0.01 | loss of methane |
| CC=O.COC | 4.35 ± 0.01 | +0.78 ± 0.01 | loss of acetaldehyde |

Reactions of C=NC(=O)F.C=NCCN

| product | barrier (eV) | reaction energy (eV) | kind |
|---|---|---|---|
| C=[N+](CCN)C/N=C(\[O-])F | 0.07 ± 0.03 | -0.21 ± 0.03 | addition |
| NCCN1CCN=C(F)O1 | 1.51 ± 0.03 | +0.39 ± 0.03 | [4+2] cycloaddition |
| C=NC(O)(F)C/N=C/CN | 1.85 ± 0.03 | -0.62 ± 0.03 | addition |
| C=NC(CN)C/N=C(\O)F | 2.01 ± 0.03 | -0.84 ± 0.03 | addition |

Reactions of C=C1SC(Cl)OCC1=O

| product | barrier (eV) | reaction energy (eV) | kind |
|---|---|---|---|
| ClC1OCC2=C(CO2)S1 | 2.44 ± 0.03 | +1.36 ± 0.03 | ring closure (ring of 4) |
| C=C(Cl)C(=O)COC=S | 2.75 ± 0.03 | +0.28 ± 0.03 |  |
| C=C1SC(Cl)OC=C1O | 2.98 ± 0.03 | +0.27 ± 0.03 | [1,3] hydrogen shift |
| C=C(O)C(=C)SC(=O)Cl | 3.03 ± 0.03 | -0.27 ± 0.03 |  |

Reactions of C=C=Cc1ccccc1.P

| product | barrier (eV) | reaction energy (eV) | kind |
|---|---|---|---|
| C=C/C=C1/C=CC=CC1P | 1.26 ± 0.09 | -0.39 ± 0.03 | addition |
| C=C(P)Cc1ccccc1 | 1.91 ± 0.03 | -1.48 ± 0.03 | addition |
| C=C=C[C@@H]1C=C[C@@H](P)C=C1 | 2.46 ± 0.03 | +0.62 ± 0.03 | addition |
| C/C(P)=C/c1ccccc1 | 2.65 ± 0.03 | -1.59 ± 0.03 | addition |
| C=C=C[C@H]1C=CC=C[C@@H]1P | 2.71 ± 0.09 | +0.59 ± 0.03 | addition |

Reactions of C=C=CCCC.OCC(O)CO

| product | barrier (eV) | reaction energy (eV) | kind |
|---|---|---|---|
| C=C(C[C@H](O)CO)[C@H](O)CCC | 3.56 ± 0.03 | -1.62 ± 0.02 |  |
| C=C(C(O)CCC)C(CO)CO | 3.86 ± 0.02 | -1.35 ± 0.02 |  |

Reactions of O=CC1=C=CNC(=S)C1

| product | barrier (eV) | reaction energy (eV) | kind |
|---|---|---|---|
| O=CC1=C=CN=C(S)C1 | 1.80 ± 0.03 | +0.63 ± 0.03 | [1,3] hydrogen shift |
| C#CC(=C)C=O.N=C=S | 2.23 ± 0.03 | +0.32 ± 0.03 | retro-[4+2] cycloaddition |
| O=C[C@H]1C2=CNC(=S)[C@@H]21 | 2.26 ± 0.09 | +0.26 ± 0.03 |  |